Easiest reactions found, calculated (gas phase, electronic energies; reactants and products apart; closed-shell steps only; from a machine-learned potential)

C=P(C)(C)C.CCC#N
  CCC1=NP(C)(C)(C)C1   ΔE = -7 ± 1 kcal/mol, Ea = 15 ± 1 kcal/mol  ([2+2] cycloaddition)
  CC=C=NP(C)(C)(C)C   ΔE = +8 ± 1 kcal/mol, Ea = 16 ± 1 kcal/mol  (addition)
  CCC(=N)C=P(C)(C)C   ΔE = -22 ± 1 kcal/mol, Ea = 47 ± 1 kcal/mol  (addition)
  C[PH](C)(C)CCCC#N   ΔE = +7 ± 1 kcal/mol, Ea = 93 ± 1 kcal/mol  (addition)

* * *

C#N.COO
  COOC=N   ΔE = -12 ± 1 kcal/mol, Ea = 51 ± 1 kcal/mol  (addition)

* * *

CN=[N+]=[N-].N#CC(=O)O
  Cn1nnnc1C(=O)O   ΔE = -36 ± 1 kcal/mol, Ea = 20 ± 1 kcal/mol  ([3+2] cycloaddition)
  Cn1nnc(C(=O)O)n1   ΔE = -38 ± 1 kcal/mol, Ea = 25 ± 1 kcal/mol  ([3+2] cycloaddition)
  CN1N=NOC1(O)C#N   ΔE = +14 ± 1 kcal/mol, Ea = 26 ± 1 kcal/mol  ([3+2] cycloaddition)

* * *

C=CC(=C)OC.C=CCC#N
  COC1=CCCC(CC#N)C1   ΔE = -46 ± 1 kcal/mol, Ea = 26 ± 1 kcal/mol  ([4+2] cycloaddition)
  C=CCC1=NCC=C(OC)C1   ΔE = -23 ± 1 kcal/mol, Ea = 31 ± 1 kcal/mol  ([4+2] cycloaddition)
  C=C=C(CC(=N)CC=C)OC   ΔE = +10 ± 1 kcal/mol, Ea = 46 ± 1 kcal/mol  (addition)
  C=CC=C=NCC(C=C)OC   ΔE = +11 ± 1 kcal/mol, Ea = 55 ± 1 kcal/mol  (addition)

* * *

C#CN(OC)C(=O)CC
  C=C=NC(=O)CC.C=O   ΔE = -35 ± 1 kcal/mol, Ea = 31 ± 1 kcal/mol  (loss of formaldehyde)
  C#C/N=C(/O)CC.C=O   ΔE = -22 ± 1 kcal/mol, Ea = 46 ± 1 kcal/mol  (loss of formaldehyde)
  C#C/N=C(\O)CC.C=O   ΔE = -22 ± 1 kcal/mol, Ea = 47 ± 1 kcal/mol  (loss of formaldehyde)
  CON1[C]CC(C)C1=O   ΔE = -7 ± 1 kcal/mol, Ea = 53 ± 1 kcal/mol
  CCC(=O)N=C=COC   ΔE = -38 ± 1 kcal/mol, Ea = 59 ± 1 kcal/mol  ([1,3] shift of a group)

* * *

COC(=O)C#N.CS
  COC(O)(C#N)SC   ΔE = +1 ± 1 kcal/mol, Ea = 39 ± 1 kcal/mol  (addition)
  CO.CSC(=O)C#N   ΔE = +5 ± 1 kcal/mol, Ea = 45 ± 1 kcal/mol
  COC(=O)C(=N)SC   ΔE = -18 ± 1 kcal/mol, Ea = 48 ± 1 kcal/mol  (addition)
  COC(O)=C=NSC   ΔE = +38 ± 1 kcal/mol, Ea = 58 ± 1 kcal/mol  (addition)
  COC([O-])=C=[NH+]SC   ΔE = +30 ± 1 kcal/mol, Ea = 60 ± 1 kcal/mol  (addition)

* * *

CC#CCN.CON(C)O
  C/C=C(\CN)ON(C)OC   ΔE = -28 ± 1 kcal/mol, Ea = 51 ± 1 kcal/mol  (addition)
  CON(C)O/C(C)=C/CN   ΔE = -27 ± 1 kcal/mol, Ea = 52 ± 1 kcal/mol  (addition)

* * *

COc1ccc(C#N)cc1.O=[O+][O-]
  CO[C@@]12C=CC(C#N)=C[C@@H]1OOO2   ΔE = -24 ± 1 kcal/mol, Ea = 12 ± 1 kcal/mol  ([3+2] cycloaddition)
  COC1=C[C@@H]2OOO[C@]2(C#N)C=C1   ΔE = -18 ± 1 kcal/mol, Ea = 18 ± 1 kcal/mol  (cycloaddition)
  COc1ccc(C#N)c(OOO)c1   ΔE = -44 ± 1 kcal/mol, Ea = 36 ± 2 kcal/mol  (addition)
  COc1ccc(C#N)cc1OOO   ΔE = -42 ± 1 kcal/mol, Ea = 37 ± 2 kcal/mol  (addition)

* * *

CCC/C(C)=C(/CO)SC
  C=C(CCC)C(=C)SC.O   ΔE = +11 ± 1 kcal/mol, Ea = 63 ± 1 kcal/mol  (loss of water)
  CCC[C@@H](C)[C@]1(SC)CO1   ΔE = +11 ± 1 kcal/mol, Ea = 65 ± 1 kcal/mol
  C.CC/C=C(/C)C(=S)CO   ΔE = +13 ± 1 kcal/mol, Ea = 69 ± 2 kcal/mol  (loss of methane)
  C.CC/C=C(\C)C(=S)CO   ΔE = +12 ± 1 kcal/mol, Ea = 71 ± 1 kcal/mol  (loss of methane)
  C=O.CCC/C(C)=C\SC   ΔE = +19 ± 1 kcal/mol, Ea = 82 ± 2 kcal/mol  (loss of formaldehyde)
  CCCC(C)=C=CO.CS   ΔE = +35 ± 1 kcal/mol, Ea = 89 ± 1 kcal/mol  (loss of methanethiol)

* * *

N#CN.c1ccoc1
  N=C=NC1C=COC1   ΔE = +4 ± 1 kcal/mol, Ea = 39 ± 1 kcal/mol  (addition)
  N=C=NC1CC=CO1   ΔE = 0 ± 1 kcal/mol, Ea = 40 ± 1 kcal/mol  (addition)
  N=C=NC1C=CCO1   ΔE = +3 ± 1 kcal/mol, Ea = 47 ± 1 kcal/mol  (addition)
  N#CNC1CC=CO1   ΔE = -4 ± 1 kcal/mol, Ea = 55 ± 1 kcal/mol  (addition)

* * *

N#CO.Oc1ccccc1
  O=C=NC1(O)C=CC=CC1   ΔE = -9 ± 1 kcal/mol, Ea = 22 ± 1 kcal/mol  (addition)
  N=C(O)C1C=CC=CC1=O   ΔE = -9 ± 1 kcal/mol, Ea = 24 ± 1 kcal/mol  (addition)
  O=C=NC1C=CC=C(O)C1   ΔE = -10 ± 1 kcal/mol, Ea = 27 ± 1 kcal/mol  (addition)
  O=C=NC1C=CC(O)=CC1   ΔE = -8 ± 1 kcal/mol, Ea = 31 ± 1 kcal/mol  (addition)
  OC1=N[C@]2(O)C=C[C@H]1C=C2   ΔE = +5 ± 1 kcal/mol, Ea = 39 ± 1 kcal/mol  ([4+2] cycloaddition)
  OC1=N[C@H]2C=C[C@]1(O)C=C2   ΔE = +10 ± 1 kcal/mol, Ea = 40 ± 1 kcal/mol  ([4+2] cycloaddition)
  OC1=C[C@@H]2C=C[C@H]1C(O)=N2   ΔE = +8 ± 1 kcal/mol, Ea = 40 ± 1 kcal/mol  ([4+2] cycloaddition)
  N=C(O)Oc1ccccc1   ΔE = -25 ± 1 kcal/mol, Ea = 42 ± 1 kcal/mol  (addition)

* * *

CC(C)C#N.CCO
  CCOC(=N)C(C)C   ΔE = -12 ± 1 kcal/mol, Ea = 52 ± 1 kcal/mol  (addition)
  CC(C)=C=N.CCO   ΔE = +27 ± 1 kcal/mol, Ea = 72 ± 1 kcal/mol  (hydrogen shift, carried by another molecule)
  CC(C)C(=N)C(C)O   ΔE = -10 ± 1 kcal/mol, Ea = 95 ± 2 kcal/mol  (addition)